Isomers, calculated energies in kcal/mol (gas phase, no zero-point energy; best shapes found; from a machine-learned potential, ±0.5 kcal/mol)

| isomer | energy |
|---|---|
| CC1(O)C=C(F)OC1 | 0.0 |
| CC(O)=C=C(F)CO | 26.4 |
| CC(=C=C(O)F)CO | 27.7 |
| CC1(CO)O/C1=C/F | 37.8 |
| CC(O)(C#CF)CO | 44.4 |

---

| isomer | energy |
|---|---|
| C/N=C1/CCCN1 | 0.0 |
| C=CC/C(N)=N/C | 11.8 |
| CC1CC(=N)N1C | 13.4 |
| C=C/C=C(\N)NC | 15.9 |
| C=N[C@@]1(N)C[C@@H]1C | 27.7 |
| C=N[C@@]1(N)C[C@H]1C | 29.3 |
| CNC1(N)C=CC1 | 35.0 |